Lowest calculated barriers found (gas phase, electronic energies; products apart; closed-shell steps only)

reaction, barrier, reaction energy (kcal/mol)
C/C=C/C(C)(S)COC>>C=C/C=C(/C)COC.S  66.2 ± 2.1  +19.5 ± 0.6
C/C=C/C(C)(S)COC>>CC[C@H]1COC[C@@]1(C)S  96.1 ± 0.6  -16.9 ± 0.6